Calculated relative energies of isomers, eV (electronic energies, gas phase; best shapes found)

CC1=NCSC1CCl < CC1SCN=C1CCl < C=NC(C)(C=S)CCl < C#[N+]C(C)(C[S-])CCl
0.00, 0.08 ± 0.02, 1.23 ± 0.02, 3.32 ± 0.09

---

BNC1=CC=C(C)C1 < BN=C=CCC(=C)C < [BH3-][N+]#C/C=C\C(=C)C < [BH3-][N+]#CC1C=C(C)C1 < [BH3-][N+]1=C=CC=C(C)C1 < [BH3-][NH+]=C=CC1C=C1C
0.00, 1.47 ± 0.02, 1.88 ± 0.02, 2.30 ± 0.02, 3.48 ± 0.02, 4.28 ± 0.02

---

CCN(C)C(=S)CO < CC[NH+](C)/C([S-])=C\O < CCN(C)C1(S)CO1 < CC[NH+](C)C1([S-])CO1
0.00, 1.26 ± 0.02, 1.40 ± 0.03, 1.95 ± 0.02

---

C/N=C(\COC(C)=O)OC < CO/C(CO)=N/CC(C)=O < CO/C(CO)=N/C=C(\C)O < CO/C(CO)=[NH+]/C=C(/C)[O-]
0.00, 0.39 ± 0.03, 0.76 ± 0.03, 1.39 ± 0.03

---

CN(C)C(=O)CB(O)O < CO/C(C)=N/CB(O)O < C/N=C(\CB(O)O)OC
0.00, 0.88 ± 0.03, 0.89 ± 0.03

---

COC(=O)CC(=O)N(C)C < C/N=C(\CC(=O)OC)OC < C=N[C@@]1(OC)C[C@]1(O)OC
0.00, 0.76 ± 0.03, 2.90 ± 0.03

---

O=C(F)[Si]1(Cl)C=CCC1 < O[C@@]1(F)[C@H]2C=CC[Si@]21Cl < F[C@@]12O[C@H]3CC[Si@]1(Cl)[C@H]32
0.00, 2.02 ± 0.03, 2.61 ± 0.03

---

C=CCC/N=C(/CC(=O)OC)OC < C=CCC(CC(=O)OC)(N=C)OC < C=CCC/N=C(/C=C(\O)OC)OC
0.00, 0.32 ± 0.04, 0.57 ± 0.04

---

CO/C(CNC(C)=O)=N/CS < CO/C(C/N=C(\C)O)=N/CS < CO/C(CNC(C)=O)=[NH+]/C[S-]
0.00, 0.64 ± 0.03, 0.94 ± 0.03

---

CC1=C(F)N(BO)CN1C < C/N=C(\C)C1(F)BOCN1 < C=NC(F)(BO)/C(C)=N/C
0.00, 1.05 ± 0.03, 1.09 ± 0.03